Calculated barriers for different R in [R]C1C=COC1 (hydrogen shift) (gas phase, electronic energies; closed-shell steps only; lowest routes found)

R = dimethylamino: CN(C)C1C=COC1 → CN(C)[C-]1C=C[OH+]C1

barrier, kJ/mol
CP(C)C1C=COC1 → CP(C)[C-]1C=C[OH+]C1: 344 ± 2
COC(=O)C1C=COC1 → CO/C([O-])=C1/C=C[OH+]C1: 320 ± 2
FC(F)(F)C1C=COC1 → FC(F)(F)[C-]1C=C[OH+]C1: 346 ± 3
CC1C=COC1 → C[C-]1C=C[OH+]C1: 355 ± 1
FCC1C=COC1 → FC[C-]1C=C[OH+]C1: 347 ± 2
C=CC1C=COC1 → C=C[C-]1C=C[OH+]C1: 337 ± 1
C[Si](C)(C)C1C=COC1 → C[Si](C)(C)[C-]1C=C[OH+]C1: 327 ± 3
C#CC1C=COC1 → [CH-]=C=C1C=C[OH+]C1: 326 ± 1
COCC1C=COC1 → COC[C-]1C=C[OH+]C1: 359 ± 1
CN(C)C1C=COC1 → CN(C)[C-]1C=C[OH+]C1: 361 ± 2
ClCC1C=COC1 → ClC[C-]1C=C[OH+]C1: 345 ± 2
Nc1ccc(C2C=COC2)cc1 → Nc1ccc([C-]2C=C[OH+]C2)cc1: 347 ± 4
CC(C)C1C=COC1 → CC(C)[C-]1C=C[OH+]C1: 356 ± 1
N#CCC1C=COC1 → N#CC[C-]1C=C[OH+]C1: 355 ± 2